[1,4] hydrogen shift, calculated reaction energy and barrier (gas phase, no zero-point energy; closed-shell steps only; machine-learned potential)

(reaction energy, barrier; kJ/mol)
C=C(C)/C(=C\C)NS → C=C(C)/C(CC)=[NH+]/[S-]: -34 ± 2, 109 ± 2
CC(=N)C(C)(S)N(N)C#N → CC(=[NH2+])C(C)([S-])N(N)C#N: +44 ± 3, 76 ± 3
[BH3-]C[N+]#N → BCN=N: -10 ± 1, 112 ± 1
C=C(N)C(=O)S → CC(=[NH2+])C(=O)[S-]: +31 ± 2, 124 ± 2
CSC1=C([C]N)C1 → CSC1CC1=C=N: -140 ± 2, 183 ± 2
NOC(O)N(N)/C=C\F → N=[N+]([CH-]CF)C(O)ON: +64 ± 3, 231 ± 3
C#CN(CC=C)CN=C → C=[C-]/[N+](=C\C=C)CN=C: +71 ± 3, 262 ± 3
C=C(O)N=C=C(C)N → C=C([O-])/N=C/C(C)=[NH2+]: +17 ± 9, 120 ± 3
C=NC(=N)C(C)=N → C=NC(=[NH2+])C(=C)[NH-]: +133 ± 2, 203 ± 2
C=C1C(CC)CCN1O → CCC1CC[N+]([O-])=C1C: -38 ± 3, 117 ± 3
C=C1C(C)=CCCN1C → C=[N+]1CCC=C(C)[C-]1C: +98 ± 3, 207 ± 3
C=C1CC(N)(CC)CO1 → CCC1(N)[CH-][O+]=C(C)C1: +197 ± 3, 355 ± 3